Isomers by computed energy, kcal/mol (electronic energies, gas phase; best shapes found)

isomer,energy
C=C1[C@@H](C)SC(=S)[C@@]1(C)NC,0
C=C1N(C)C1(C)C(=S)SCC,35 ± 1
C#CC(C)(NC)C(=S)SCC,37 ± 1
CCS[C-]1[S+]=C2CCNC21C,50 ± 2

isomer,energy
FC[C@H]1C=C[C@@H](S)C=C1,0
FC[C@@H]1C=C[C@H]2C[C@@H]1S2,5 ± 1
FCC1=C[C@@H]2[C@H](S)[C@@H]2C1,12 ± 1

isomer,energy
C=C(C)C1(C)C=CCC1,0
C=CC1(C)CCCC1=C,2 ± 1
C=CC(C)(C=C)C(=C)C,21 ± 1
C=C[C@@]1(C)[C@@H]2CC[C@@]21C,30 ± 1

isomer,energy
CC[C@H]1C=C[C@@H]([N+](=O)[O-])C=C1,0
CCC1C=CC(=[N+]([O-])O)C=C1,1 ± 1
CC[C@@H]1C=CC=C[C@@H]1ON=O,1 ± 1

isomer,energy
CC(C)[C@H]1C=C[C@@H](C=O)C=C1,0
CC(C)[C@@H]1[C@H]2C=C(C=O)C[C@H]21,4 ± 1
CC(C)C1=C[C@@H]2[C@H](C=O)[C@@H]2C1,8 ± 1

isomer,energy
CC(=N)C(=O)C(C)(C)O,0
CN=C=C(O)C(C)(C)O,33 ± 1
CC(C)(O)/C(O)=C1/CN1,42 ± 1

isomer,energy
NC(=O)C1=C(Br)C1F,0
N=C(O)C(Br)=C=CF,2 ± 1
N=C(O)C1=C(Br)C1F,11 ± 1
N=C=C=C(Br)C(O)F,11 ± 1
N=C1O[C@@]12[C@H](F)[C@H]2Br,35 ± 1
N/C(O)=C1C(F)=C\1Br,47 ± 1

isomer,energy
C=C(CC)C(C=N)CNC=O,0
C=C(CC)C(C=N)C/N=C/O,15 ± 1
CCC1=C(C=N)CNCOC1,19 ± 1

isomer,energy
CPC(=O)C(C)CF,0
CC(CF)C(=O)CP,0
C[C@@H](CF)[C@@]1(O)CP1,12 ± 1

isomer,energy
C=C(CO)OC(C)=O,0
C=C1COC(C)(O)O1,2 ± 1
C=C(O)OC(=C)CO,28 ± 1